Ring closure (ring of 6), calculated (gas phase, no zero-point energy; closed-shell steps only; machine-learned potential, ±0.8 kcal/mol)

barrier, reaction energy in kcal/mol
N#C/C(C#CN)=C1\C=NO1>>N#CC1=C=C(N)N2C=C1O2  75.5  +75.2
CC=C=C=C=NC1=CCN1C>>C/C=C1\C#C[N-]C2=CC[N+]21C  48.9  +33.3
CC[Si]1(C)C(C#N)=C1/N=C\O>>CC[Si@]1(C)C2=C=N[C@H](O)N=C21  41.3  +40.4
CC[Si]1(C)C(C#N)=C1/N=C\O>>CC[Si@]1(C)C2=C=N[C@@H](O)N=C21  41.3  +40.3
C=N/C=C(/F)C#N>>FC1=C=NCN=C1  47.5  +43.0